Lowest calculated barriers found (gas phase, no zero-point energy; reactants and products apart; closed-shell steps only; from a machine-learned potential)

From CC1(OC#CCO)CO1

| product | reaction energy (kcal/mol) | barrier (kcal/mol) | kind |
|---|---|---|---|
| C=C1CO1.O=C=CCO | -1 ± 1 | 40 ± 1 |  |
| C=C(C)OC(=C=O)CO | -33 ± 1 | 50 ± 1 |  |
| CC(C=O)OC#CCO | -15 ± 1 | 57 ± 1 |  |
| C=C(CO)OC#CCO | -5 ± 1 | 72 ± 1 |  |

---

From CC[C@@H](N)[C@]1(CP)C[C@H]1C

| product | reaction energy (kcal/mol) | barrier (kcal/mol) | kind |
|---|---|---|---|
| CC[C@@H](N)[C@]1(C(C)C)CP1 | -10 ± 1 | 68 ± 1 |  |
| CCC=N.C[C@@H]1C[C@@H]1CP | +19 ± 1 | 101 ± 1 |  |

---

From C=C=C1CC(=O)[C@@H]2C[C@@H]2C1

| product | reaction energy (kcal/mol) | barrier (kcal/mol) | kind |
|---|---|---|---|
| C=CC1=CC(=O)[C@@H]2C[C@@H]2C1 | -19 ± 1 | 71 ± 1 | [1,3] hydrogen shift |
| C=CC(=C)CC(=O)C1C=C1 | +34 ± 1 | 73 ± 1 |  |
| C=C=C1CC(O)=C2CC2C1 | +31 ± 1 | 75 ± 1 | [1,3] hydrogen shift |
| C=C=C1CCC=CC(=O)C1 | -3 ± 1 | 80 ± 1 |  |
| C=C=C(C=C=O)CC1CC1 | +26 ± 1 | 86 ± 1 |  |
| C=C=C1C[C@H]2[C@@H]3[C@H]2[C@]3(O)C1 | +33 ± 1 | 90 ± 2 |  |

---

From CC(S)C(=C=CCl)N=O

| product | reaction energy (kcal/mol) | barrier (kcal/mol) | kind |
|---|---|---|---|
| CC([S-])C(/C=C/Cl)=[N+]=O | +6 ± 2 | 34 ± 2 | [1,4] hydrogen shift |
| CC=S.O=NC#CCCl | +35 ± 1 | 50 ± 1 |  |

---

From C[C@@H]1S[C@]1(F)Cl

| product | reaction energy (kcal/mol) | barrier (kcal/mol) | kind |
|---|---|---|---|
| CC(Cl)C(F)=S | -7 ± 1 | 47 ± 1 |  |
| C/C(S)=C(/F)Cl | 0 ± 1 | 54 ± 2 |  |
| CC(F)C(=S)Cl | -4 ± 1 | 59 ± 1 |  |
| C=CC(F)(S)Cl | +3 ± 1 | 60 ± 1 |  |
| CC1[C-](Cl)[S+]1F | +44 ± 1 | 73 ± 1 | [1,2] shift of a group |
| CC1=C(Cl)S1.F | +40 ± 1 | 73 ± 1 | loss of hydrogen fluoride |

---

From CC1(C)CSC1(O)F

| product | reaction energy (kcal/mol) | barrier (kcal/mol) | kind |
|---|---|---|---|
| CC1(C)CSC1=O.F | -4 ± 1 | 34 ± 1 | loss of hydrogen fluoride |
| CC(C)(CS)C(=O)F | -15 ± 1 | 36 ± 1 |  |
| C=S.CC(C)=C(O)F | +36 ± 1 | 57 ± 1 | retro-[2+2] cycloaddition |
| CC(C)(C[S-])C(=[OH+])F | +58 ± 2 | 63 ± 2 | ring opening |
| C=C(C)C.OC(F)=S | +18 ± 1 | 67 ± 1 | retro-[2+2] cycloaddition |
| C[C@@](O)(F)[C@]1(C)CS1 | -2 ± 1 | 79 ± 1 |  |
| CC(C)CSC(=O)F | -15 ± 1 | 80 ± 1 |  |

---

From C=CNN(C)N.CC=C=CCCl

| product | reaction energy (kcal/mol) | barrier (kcal/mol) | kind |
|---|---|---|---|
| CC(/C=C/CCl)C/C=N\N(C)N | -41 ± 1 | 38 ± 1 | addition |

---

From CNC(C)(F)CCS

| product | reaction energy (kcal/mol) | barrier (kcal/mol) | kind |
|---|---|---|---|
| C/N=C(\C)CCS.F | +14 ± 1 | 39 ± 1 | loss of hydrogen fluoride |
| C/N=C(/C)CCS.F | +16 ± 1 | 40 ± 1 | loss of hydrogen fluoride |
| C=C(CCS)NC.F | +17 ± 1 | 43 ± 1 | loss of hydrogen fluoride |
| C=C(F)CCS.CN | +27 ± 1 | 78 ± 1 | loss of methylamine |
| C=S.CNC(C)(C)F | +25 ± 1 | 84 ± 1 |  |
| C.C/N=C(/F)CCS | +17 ± 1 | 94 ± 2 | loss of methane |
| C/N=C(/C)F.CCS | +17 ± 1 | 105 ± 1 |  |